Addition, calculated (gas phase, no zero-point energy; relative to separate molecules; closed-shell steps only; ±0.04 eV)

(barrier; eV)
- C#CCCNC.S[C@H]1[C@H]2B[C@@H]12 → CNCC/C=C/B1[C@@H]2[C@H](S)[C@H]12: 0.58
- C#C/C(F)=C/N.CCC(C)N=O → C#C[C@@H](F)[C@H](N)O/N=C(\C)CC: 1.24
- C=CC(=O)F.NC(N=O)NS → C[C@@H](N[C@H](N=O)NS)C(=O)F: 2.66
- CN/C(O)=C\O.S=C1C2=C(B2)ON1Cl → C/[NH+]=C(\O)[C@@H](O)[C@@]1([S-])C2=C(B2)ON1Cl: -0.08
- CN/C(O)=C\O.S=C1C2=C(B2)ON1Cl → C/[NH+]=C(\O)[C@@H](O)[C@]12[BH-]=C1C(=S)N(Cl)O2: 0.13
- C=NNCCF.CC(Cl)=C=CN → C/C(Cl)=C(\C=N)N(C)NCCF: 1.88